Loss of hydrogen chloride: 10 computed examples (electronic energies, gas phase; products apart; closed-shell steps only; from a machine-learned potential)

(reaction energy; kcal/mol)
- CNC(C)(Cl)/C=C/N=C=CCl → C/N=C(C)/C=C/N=C=CCl.Cl: +13.5 ± 0.8
- COC1=C(C)C1Cl → C=C1C=C1OC.Cl: +26.9 ± 0.5
- NC(=S)Cl → Cl.N=C=S: +8.1 ± 0.3
- CC(O)(Cl)C#N → CC(=O)C#N.Cl: +7.7 ± 0.4
- N=C(Cl)C1CCSC1 → Cl.N=C=C1CCSC1: +31.8 ± 0.6
- CC=C=C(Cl)SC → C=CC#CSC.Cl: +15.2 ± 0.5
- C=C(C)CC(O)(Cl)C#N → C=C(C)/C=C(\O)C#N.Cl: +10.1 ± 0.6
- C[C@H](Cl)[C@H](O)C=N → C/C=C(\O)C=N.Cl: +16.9 ± 0.5
- N#CC(O)(Cl)CF → Cl.N#C/C(O)=C\F: +16.6 ± 0.5
- O=C(/C=C/Cl)CCl → C#CC(=O)CCl.Cl: +35.0 ± 0.5